Isomers, calculated energies in kcal/mol (electronic energies, gas phase; best shapes found; machine-learned potential, ±0.6 kcal/mol)

isomer,energy
O=CS/C(=C\F)CO,0
O=CS[C@H]1CO[C@@H]1F,0
O=CC1CO[CH-][S+]1F,28

isomer,energy
C=C(Br)C(=N)C(N)=O,0
C=C(Br)/C(C=O)=N\N,38
C/C(Br)=C1\NNC1=O,39
NNC1=C(Br)CC1=O,46
C=C(Br)C(=C=O)NN,56
C=C(Br)C1=C(O)NN1,61

isomer,energy
NCC1COB(N)S1,0
NCC1COB(S)N1,9
C=CC(N)OB(N)S,13
NC/C=C/OB(N)S,18
NCC(C=O)B(N)S,30
NB(S)OCC1CN1,31
N=[B-](S)/[O+]=C/CCN,70

isomer,energy
CS(=O)(=O)CCOO,0
CS1(=O)(O)CCOO1,38
CS(=O)(O)=CCOO,43
C=S(=O)(O)CCOO,49

isomer,energy
C=C1[C@H](N)C[C@@H](C)[C@@H]1C,0
C=C(/C(C)=C/C)C(C)N,14
C/C=C(\C)[C@]1(C)C[C@H]1N,22
C/C=C(\C)[C@]1(C)C[C@@H]1N,23

isomer,energy
O/N=C1/CC(F)=NC1=S,0
O=NC1=C(S)N=C(F)C1,14
FC1=NC2SON=C2C1,15
O=NC1CC(F)=NC1=S,18
O=NC1C=C(F)N=C1S,27

isomer,energy
N#CC(C#N)(C=O)CCl,0
N#CC1(C#N)COC1Cl,14
N#C[C@H]1OC[C@@]1(Cl)C#N,18

isomer,energy
C=C1CC(=O)[C@H]2O[C@@H]12,0
c1coc(C2CO2)c1,3
C#CCC(=O)CC=O,10
C#CCC(=O)C1CO1,33
C#C/C=C(\O)C1CO1,35
C#CC/C(O)=C1/CO1,55
C1=CO[C@H]([C@H]2CO2)C=1,75

isomer,energy
C=C(CC)C(C)(F)SC,0
C=C[C@H](C)[C@@](C)(F)SC,1
CSC(C)(F)C1(C)CC1,4
CSCC(F)C1(C)CC1,8

isomer,energy
C#CCC(C)(C)CC,0
C#CC(C)(C)CCC,1
C=C1CC1(C)CCC,5